Calculated barriers (gas phase, no zero-point energy; ±1 kcal/mol)

Reactions of COC(=O)/C=N/OC(=O)CNC(C)=O
  CC(=O)NCC(=O)O.COC(=O)C#N   barrier 37 kcal/mol
  COC(=O)/C=N/OC1(O)CN=C(C)O1   barrier 50 kcal/mol
  COC(O)=C=NOC(=O)CNC(C)=O   barrier 69 kcal/mol  ([1,3] hydrogen shift)
  C=C=O.COC(=O)/C=N/OC(=O)CN   barrier 77 kcal/mol  (loss of ketene)
  C.COC(=O)/C=N/OC(=O)CN=C=O   barrier 89 kcal/mol  (loss of methane)